Easiest calculated reactions found for CC(=O)CC1CO1, by partner (gas phase, electronic energies; relative to separate molecules; ±0.6 kcal/mol)

barrier and reaction energy in kcal/mol
hydroxyborane → C[C@H](C[C@H]1CO1)OBO   11.4   -51.2
phosphaethene → CPO/C(C)=C\C1CO1   22.6   -24.2
isoprene → CC1=CC[C@](C)(C[C@@H]2CO2)OC1   32.7   -21.6
methanethiol → CS[C@](C)(O)C[C@H]1CO1   35.2   -12.1
hydrogen sulfide → C[C@](O)(S)C[C@@H]1CO1   37.6   -9.9
imidazole → C[C@](O)(C[C@@H]1CO1)C1N=CC=N1   39.2   2.4
1,3-butadiene → C=C[C@H](C)OC(=C)C[C@@H]1CO1   39.4   -2.2